Calculated reactions (gas phase, no zero-point energy; relative to separate molecules; closed-shell steps only; from a machine-learned potential)

reaction, barrier (kcal/mol)
C=C(N)N1CP1.COC(C)[SiH3] >> C=C(N)N(CP)[SiH2]C(C)OC  39.2 ± 0.8
C=C(N)N1CP1.COC(C)[SiH3] >> C=C(N)N[SiH2]C(C)OC.C=P  49.0 ± 2.2
O=C(O)N(CCO)c1ccc(Cl)cc1 >> OC1(O)OCCN1c1ccc(Cl)cc1  46.0 ± 1.0
O=C(O)N(CCO)c1ccc(Cl)cc1 >> O=C=O.OCC/N=C1\C=CC(Cl)=CC1  49.5 ± 1.0
O=C(O)N(OC(F)(F)F)C1CC1 >> FC(F)(F)ONC1CC1.O=C=O  40.4 ± 0.8
O=C(O)N(OC(F)(F)F)C1CC1 >> O=C(O)N=C1CC1.OC(F)(F)F  69.5 ± 0.8
O=C(O)N(OC(F)(F)F)C1CC1 >> C=CCN(OC(F)(F)F)C(=O)O  69.6 ± 0.8
O=C(O)N(OC(F)(F)F)C1CC1 >> C1=CC1.OC(O)=NOC(F)(F)F  81.1 ± 0.8
O=C(O)N(OC(F)(F)F)C1CC1 >> O=C=NOC(F)(F)F.OC1CC1  95.9 ± 0.9
CCC1=CNCC1 >> CCC1[C]NCC1  60.3 ± 0.5
CCC1=CNCC1 >> C=[NH+][CH-]C(=C)CC  70.5 ± 2.1
C/N=C(/C)SC.C=C1SN/C1=C/C >> C=C[C@@]1([C@](C)(NC)SC)NSC1=C  36.4 ± 0.9
C/N=C(/C)SC.C=C1SN/C1=C/C >> C=N[C@@](C)(SC)[C@]1(C)SN/C1=C/C  38.1 ± 0.9
CC1(N=C=O)NOCO1 >> CC1=NOCO1.N#CO  27.1 ± 0.6
CC1(N=C=O)NOCO1 >> C=O.Cc1nc(=O)o[nH]1  28.9 ± 0.6
CC1(N=C=O)NOCO1 >> CC1=NOCO1.N=C=O  34.1 ± 0.6
CC1(N=C=O)NOCO1 >> C/C(=N/C=O)NOC=O  46.9 ± 0.6
C/C(=C/N)PO.C/C=N/S >> C[C@@H](NS)[C@@](C)(C=N)PO  23.7 ± 0.7
C/C(=C/N)PO.C/C=N/S >> C=CN(S)[C@@H](N)[C@@H](C)PO  34.5 ± 0.7
C/C(=C/N)PO.C/C=N/S >> CCN(S)P(O)/C(C)=C\N  39.2 ± 0.7
C1=C2CNCN2N1.S=C1CN=CO1 >> S=C1C=N[C@@H]([C@]23CNCN2NC3)O1  27.0 ± 0.9